Computed barriers and reaction energies (gas phase, no zero-point energy; products apart; closed-shell steps only)

C[C@@:3]1(C#[C:4]N)C[C@@H:2]1[CH3:1]>>C[C:3](=C=[CH:4]N)C[CH:2]=[CH2:1]
broken C1-H5, C2-C3; formed C4-H5
barrier 1.63 ± 0.02 eV   energy change -0.24 ± 0.02 eV


C[C@H:1]1CC[C@@H](O)[C@@:2]1(C)[SH:3]>>C[CH2:1]CCC(O)[C:2](C)=[S:3]
broken C1-C2, S3-H4; formed C1-H4
barrier 3.03 ± 0.03 eV   energy change 0.54 ± 0.03 eV

C[C@H]1CC[C@@H:1](O)[C@@:2]1(C)[SH:3]>>CC(CC[CH2:1]O)[C:2](C)=[S:3]
broken C1-C2, S3-H4; formed C1-H4
barrier 3.14 ± 0.03 eV   energy change 0.72 ± 0.03 eV

C[C@H]1C[CH2:1][C@@H:2]([OH:3])[C@@]1(C)S>>C[C@H]1C[CH:1]=[CH:2][C@@]1(C)S.[OH2:3]
broken C1-H4, C2-O3; formed O3-H4
barrier 3.29 ± 0.03 eV   energy change 0.57 ± 0.03 eV

C[C@H]1C[CH2:1][C@@H:2]([OH:3])[C@@]1(C)S>>C[C@@H](C[CH3:1])[C@](C)(S)[CH:2]=[O:3]
broken C1-C2, O3-H4; formed C1-H4
barrier 3.74 ± 0.03 eV   energy change 0.45 ± 0.03 eV

C[C@H]1CC[C@@H:1]([OH:2])[C@@:3]1(C)S>>C[C@@H](CC[CH:1]=[O:2])[C@H:3](C)S
broken C1-C3, O2-H4; formed C3-H4
barrier 3.75 ± 0.03 eV   energy change 0.45 ± 0.03 eV


ON/C=C1\[C@H:1](O)[C@H:2]1[SH:3]>>ON/C=C(\[CH2:1]O)[CH:2]=[S:3]
broken C1-C2, S3-H4; formed C1-H4
barrier 1.94 ± 0.09 eV   energy change -1.23 ± 0.02 eV

ON/C=[C:1]1\[C@H](O)[C@H:2]1[SH:3]>>ON/C=[CH:1]/C(O)[CH:2]=[S:3]
broken C1-C2, S3-H4; formed C1-H4
barrier 2.04 ± 0.02 eV   energy change -0.90 ± 0.02 eV

ON/C=[C:1]1\[C@H](O)[C@H:2]1[SH:3]>>ON/C=[CH:1]\C(O)[CH:2]=[S:3]
broken C1-C2, S3-H4; formed C1-H4
barrier 2.55 ± 0.09 eV   energy change -0.86 ± 0.02 eV


C=C1C=C[NH:1][CH2:2][O:3]1>>C=C(/C=C\[N:1]=[CH2:2])[OH:3]
broken N1-H4, C2-O3; formed O3-H4
barrier 2.43 ± 0.02 eV   energy change 0.30 ± 0.02 eV

C=[C:1]1C=C[NH:2][CH2:3][O:4]1>>C=[C:1]=CC=[NH:2].[CH2:3]=[O:4]
broken C1-O4, N2-C3
barrier 2.51 ± 0.02 eV   energy change 1.90 ± 0.02 eV

C1=C[NH:2][CH2:3][O:4]C1=[CH2:1]>>C(=C/[N:2]=[CH2:3])/C([CH3:1])=[O:4]
broken N2-H5, C3-O4; formed C1-H5
barrier 2.57 ± 0.02 eV   energy change 0.13 ± 0.02 eV